Computed reactions, easiest found (electronic energies, gas phase; reactants and products apart; machine-learned potential)

BC(CC)C(=C)C#C
→ C#C[C@@]1(C)B[C@@H]1CC: Ea = 24.7 ± 0.6 kcal/mol, ΔE 11.2 ± 0.6 kcal/mol
→ C#CC(=C)BCCC: Ea = 43.4 ± 0.6 kcal/mol, ΔE -13.2 ± 0.6 kcal/mol
→ C=C1C=CBC1CC: Ea = 58.1 ± 0.6 kcal/mol, ΔE -46.8 ± 0.6 kcal/mol
→ CCC1BC=C=C1C: Ea = 68.2 ± 0.6 kcal/mol, ΔE 13.8 ± 2.1 kcal/mol
→ B[C@@H]1CCC[C@@H]1C#C: Ea = 88.7 ± 0.6 kcal/mol, ΔE -12.8 ± 0.6 kcal/mol

CSC(C)=C=N.Cn1[nH]occ(C=O)o1
→ CS[C@@]1(C)OC=C2ON(C)NO[C@@H]2C1=N: Ea = 28.2 ± 1.1 kcal/mol, ΔE -23.6 ± 1.1 kcal/mol  ([4+2] cycloaddition)
→ CS[C@@](C)(C#N)[C@]1(C=O)CONN(C)O1: Ea = 28.5 ± 1.1 kcal/mol, ΔE -37.7 ± 1.1 kcal/mol  (addition)

CC(C)C=C=N.ClC1(Br)CSC1
→ Br.CC(C)CC#N.ClC1=CSC1: Ea = 43.2 ± 1.1 kcal/mol, ΔE -9.4 ± 0.9 kcal/mol  (loss of hydrogen bromide)

C/N=C1/CC(C)N(S)C1
→ C/[NH+]=C1/CC(C)N([S-])C1: Ea = 33.9 ± 0.7 kcal/mol, ΔE 29.0 ± 0.6 kcal/mol  ([1,5] hydrogen shift)
→ C=CC/C(CNS)=N/C: Ea = 75.8 ± 0.6 kcal/mol, ΔE 19.3 ± 0.6 kcal/mol
→ CN=C=CC(C)N(C)S: Ea = 111.6 ± 0.6 kcal/mol, ΔE 27.6 ± 0.6 kcal/mol